Easiest reactions found, calculated (electronic energies, gas phase; reactants and products apart; closed-shell steps only; ±0.4 kcal/mol)

**CC1CCCN(O)C1**
1. CC1CCC=NC1.O; barrier 64.7 kcal/mol, ΔE -21.8 kcal/mol  (loss of water)
2. CC1C=NCCC1.O; barrier 65.8 kcal/mol, ΔE -21.2 kcal/mol  (loss of water)
3. CC1CCN(CO)C1; barrier 87.3 kcal/mol, ΔE -21.4 kcal/mol
4. CC1CCCN1CO; barrier 87.8 kcal/mol, ΔE -23.0 kcal/mol


**C/C=C(/O)Br.CC1C(N)=C1Cl**
1. C[C@H](C(=O)Br)[C@]1(N)[C@H](C)[C@H]1Cl; barrier 6.5 kcal/mol, ΔE -65.2 kcal/mol  (addition)


**CC(=O)[C@]1([C@H](C)S)CCN1**
1. C/C(O)=C1\CCN1.CC=S; barrier 44.0 kcal/mol, ΔE +37.3 kcal/mol
2. CC([S-])C1=[NH+]CC1.CC=O; barrier 62.3 kcal/mol, ΔE +46.2 kcal/mol  (loss of acetaldehyde)
3. CC(=O)C1=NCC1.CCS; barrier 111.2 kcal/mol, ΔE +21.9 kcal/mol


**CC(=O)CC1(O)CCOC1**
1. C=C(C)O.O=C1CCOC1; barrier 43.2 kcal/mol, ΔE +24.5 kcal/mol
2. CC(=O)/C=C1/CCOC1.O; barrier 63.5 kcal/mol, ΔE +13.4 kcal/mol  (loss of water)
3. C=C1CCOC1.CC(=O)O; barrier 68.3 kcal/mol, ΔE +8.9 kcal/mol  (loss of acetic acid)
4. C/C(O)=C/C1(O)CCOC1; barrier 73.9 kcal/mol, ΔE +9.5 kcal/mol  ([1,3] hydrogen shift)
5. CC(=O)CC1=COCC1.O; barrier 74.3 kcal/mol, ΔE +13.3 kcal/mol  (loss of water)
6. C=CC(O)(CO)CC(C)=O; barrier 84.0 kcal/mol, ΔE +7.5 kcal/mol
7. CCOCC(=O)CC(C)=O; barrier 85.4 kcal/mol, ΔE +7.3 kcal/mol
8. C[C@]1(O)C[C@@]2(O)CO[C@@H]1C2; barrier 88.2 kcal/mol, ΔE +0.2 kcal/mol
9. COCCC(=O)CC(C)=O; barrier 98.6 kcal/mol, ΔE +7.9 kcal/mol